Computed reactions, easiest found (electronic energies, gas phase; products apart; machine-learned potential)

# COC(N)(C#CF)C(C)(C)O
→ C=O.CC(C)(O)C(N)=C=CF: ΔE -4.2 ± 0.8 kcal/mol, Ea = 39.8 ± 0.8 kcal/mol  (loss of formaldehyde)
→ CC(C)=O.COC(N)=C=CF: ΔE -7.3 ± 0.8 kcal/mol, Ea = 45.1 ± 0.8 kcal/mol  (loss of acetone)
→ CC(C)(O)C(=N)C#CF.CO: ΔE 12.8 ± 0.8 kcal/mol, Ea = 52.4 ± 0.8 kcal/mol  (loss of methanol)
→ COC1(N)/C(=C(/O)F)C1(C)C: ΔE -14.2 ± 0.8 kcal/mol, Ea = 58.6 ± 0.9 kcal/mol
→ CC(C)O.COC(=N)C#CF: ΔE 14.2 ± 0.8 kcal/mol, Ea = 102.8 ± 0.8 kcal/mol
# CC/C=C1\NOC1(C)Cl
→ CC(=O)Cl.CCC=C=N: ΔE -31.6 ± 0.6 kcal/mol, Ea = 26.2 ± 2.1 kcal/mol  (retro-[2+2] cycloaddition)
→ CC[C@@H]1[C@@H]2N1O[C@@]2(C)Cl: ΔE 7.5 ± 0.6 kcal/mol, Ea = 65.2 ± 0.6 kcal/mol
→ C.C=CC1=NOC1(C)Cl: ΔE 11.0 ± 0.6 kcal/mol, Ea = 70.2 ± 0.7 kcal/mol  (loss of methane)